Lowest calculated barriers found (gas phase, electronic energies; relative to the pair in contact; products in contact; machine-learned potential)

Reactions of C[S-].Cc1ccc(CC(=O)Cl)cc1
- CS.Cc1ccc(/C=C(\[O-])Cl)cc1: activation energy 2.4 ± 0.9 kcal/mol   ΔE -10.4 ± 0.9 kcal/mol  (hydrogen transfer between molecules)
- Cc1ccc(CC(=O)CS)cc1.[Cl-]: activation energy 54.3 ± 0.9 kcal/mol   ΔE -28.0 ± 0.9 kcal/mol

---

Reactions of COCC(=O)Cl.[C-]#N
- COCC(=O)C#N.[Cl-]: activation energy 4.0 ± 0.6 kcal/mol   ΔE -19.8 ± 0.6 kcal/mol  (substitution at carbon)
- [C-]#[N+]C(=O)COC.[Cl-]: activation energy 6.8 ± 0.6 kcal/mol   ΔE -1.9 ± 0.6 kcal/mol  (substitution at carbon)
- C#N.CO/C=C(\[O-])Cl: activation energy 11.0 ± 0.6 kcal/mol   ΔE -1.8 ± 0.6 kcal/mol  (hydrogen transfer between molecules)
- C#N.CO/C=C(/[O-])Cl: activation energy 12.8 ± 0.6 kcal/mol   ΔE +2.5 ± 0.6 kcal/mol  (hydrogen transfer between molecules)
- COCC#N.[C-]#[O+].[Cl-]: activation energy 36.1 ± 0.6 kcal/mol   ΔE -24.5 ± 0.6 kcal/mol  (loss of chloride)

---

Reactions of NCC(=O)Cl.O=P([O-])(O)O
- NCC(=O)OP(=O)(O)O.[Cl-]: activation energy 3.4 ± 0.7 kcal/mol   ΔE -18.3 ± 0.7 kcal/mol  (substitution at carbon)
- N/C=C(\[O-])Cl.O=P(O)(O)O: activation energy 14.3 ± 0.7 kcal/mol   ΔE +4.1 ± 0.7 kcal/mol  (hydrogen transfer between molecules)

---

Reactions of CC(=O)Cl.[C-]#N
- CC(=O)C#N.[Cl-]: activation energy 4.2 ± 0.4 kcal/mol   ΔE -21.2 ± 0.4 kcal/mol  (substitution at carbon)
- [C-]#[N+]C(C)=O.[Cl-]: activation energy 6.5 ± 0.4 kcal/mol   ΔE -6.2 ± 0.4 kcal/mol  (substitution at carbon)
- C#N.C=C=O.[Cl-]: activation energy 7.5 ± 0.4 kcal/mol   ΔE -9.7 ± 0.4 kcal/mol  (loss of chloride)
- C[C-](Cl)OC#N: activation energy 57.6 ± 0.5 kcal/mol   ΔE +40.1 ± 0.5 kcal/mol  (addition)

---

Reactions of CC#[O+].O=C(Cl)Cc1ccc(C(F)(F)F)cc1
- CC(=O)Cl.[O+]#CCc1ccc(C(F)(F)F)cc1: activation energy 8.4 ± 1.2 kcal/mol   ΔE -1.9 ± 1.2 kcal/mol  (halogen transfer)
- CC(=O)O/C(Cl)=C\C1C=C[C+](C(F)(F)F)C=C1: activation energy 53.3 ± 1.2 kcal/mol   ΔE +32.1 ± 1.2 kcal/mol  (addition)

---

Reactions of C=C[O-].N#Cc1ccc(CC(=O)Cl)cc1
- C=CO.N#Cc1ccc(/C=C(\[O-])Cl)cc1: activation energy 1.3 ± 1.1 kcal/mol   ΔE -18.7 ± 1.1 kcal/mol  (hydrogen transfer between molecules)
- CC=O.N#Cc1c[c-]c(CC(=O)Cl)cc1: activation energy 30.7 ± 1.1 kcal/mol   ΔE +25.4 ± 1.1 kcal/mol  (hydrogen transfer between molecules)

---

Reactions of C=[N+]([O-])[O-].OCCCS
- C=[N+]([O-])O.OCCC[S-]: activation energy 8.6 ± 0.6 kcal/mol   ΔE +3.8 ± 0.6 kcal/mol  (hydrogen transfer between molecules)
- C=[N+]([O-])OCCCO.[SH-]: activation energy 37.8 ± 0.6 kcal/mol   ΔE +15.6 ± 0.6 kcal/mol  (substitution at carbon)
- C=CCO.C[N+](=O)[O-].[SH-]: activation energy 39.9 ± 0.6 kcal/mol   ΔE +9.0 ± 0.6 kcal/mol
- O=[N+]([O-])CO.[CH2-]CCS: activation energy 75.9 ± 2.1 kcal/mol   ΔE +50.3 ± 2.1 kcal/mol  (substitution at oxygen)
- O.O=[N+]([O-])CCCC[S-]: activation energy 79.1 ± 0.6 kcal/mol   ΔE -18.9 ± 0.6 kcal/mol
- CON=O.[O-]CCCS: activation energy 80.0 ± 0.7 kcal/mol   ΔE +25.7 ± 0.6 kcal/mol

---

Reactions of O=C(Cl)CO.O=[N+]=O
- O=[N+]([O-])Cl.[O+]#CCO: activation energy 11.5 ± 0.6 kcal/mol   ΔE +10.0 ± 0.6 kcal/mol  (halogen transfer)

---

Reactions of CC(=O)Cl.O=[N+]=O
- CC#[O+].O=[N+]([O-])Cl: activation energy 6.5 ± 0.5 kcal/mol   ΔE +1.8 ± 0.5 kcal/mol  (halogen transfer)

---

Reactions of CC#CCC(=O)Cl.[C-]#N
- CC#CCC(=O)C#N.[Cl-]: activation energy 3.0 ± 0.6 kcal/mol   ΔE -21.4 ± 0.6 kcal/mol  (substitution at carbon)
- C#N.CC#C/C=C(/[O-])Cl: activation energy 3.1 ± 0.6 kcal/mol   ΔE -11.2 ± 0.6 kcal/mol  (hydrogen transfer between molecules)
- C/C(C#N)=[C-]/CC(=O)Cl: activation energy 14.7 ± 0.6 kcal/mol   ΔE -8.2 ± 0.6 kcal/mol  (addition)
- C/[C-]=C(\C#N)CC(=O)Cl: activation energy 17.3 ± 0.6 kcal/mol   ΔE -4.9 ± 0.7 kcal/mol  (addition)

---

Reactions of CC(C)(C)CC(=O)Cl.[C-]#N
- CC(C)(C)CC(=O)C#N.[Cl-]: activation energy 6.8 ± 0.7 kcal/mol   ΔE -20.1 ± 0.7 kcal/mol  (substitution at carbon)
- C#N.CC(C)(C)C=C=O.[Cl-]: activation energy 8.1 ± 0.7 kcal/mol   ΔE -10.4 ± 0.7 kcal/mol  (loss of chloride)
- CC(C)(C)CC#N.[C-]#[O+].[Cl-]: activation energy 45.6 ± 0.7 kcal/mol   ΔE -28.5 ± 0.7 kcal/mol  (loss of chloride)

---

Reactions of C=[O+]C.O=C(Cl)CB(O)O
- C=O.CCl.[O+]#CCB(O)O: activation energy 53.5 ± 0.7 kcal/mol   ΔE -3.9 ± 0.7 kcal/mol  (loss of chloromethane)